Calculated reactions, lowest barriers found (electronic energies, gas phase; reactants and products apart; closed-shell steps only; from a machine-learned potential)

reaction, barrier, reaction energy (kJ/mol)
C/C(=C(\N)Cl)[SiH](C)F >> CC(=C=N)[SiH](C)F.Cl  161 ± 2  83 ± 2
C/C(=C(\N)Cl)[SiH](C)F >> C=C(C(=N)Cl)[SiH](C)F.[H][H]  267 ± 2  120 ± 2
C/C(=C(\N)Cl)[SiH](C)F >> C[C@@H](C(=N)Cl)[Si@@H](C)F  280 ± 2  -16 ± 2
C/C(=C(\N)Cl)[SiH](C)F >> C/C(C(=N)Cl)=[Si](/C)F.[H][H]  315 ± 3  211 ± 2
C/C(=C(\N)Cl)[SiH](C)F >> C.C/C(=[SiH]/F)C(=N)Cl  378 ± 2  207 ± 2
C#COC(C)=O.CCC1=C(Br)ON1 >> C#CO[C@@](C)(O)[C@@]1(Br)ON=C1CC  96 ± 4  -93 ± 4
C#COC(C)=O.CCC1=C(Br)ON1 >> C=C(OC(C)=O)C1(Br)ON/C1=C/C  116 ± 4  -233 ± 4
C#COC(C)=O.CCC1=C(Br)ON1 >> C#COC(C)(O)N1OC(Br)=C1CC  153 ± 4  -31 ± 4
C#Cc1ooooc1C.S=C(Cl)C1C=C1 >> C[C@@]12OOOOC1=C=C[C@H]1[C@H](C(=S)Cl)[C@H]12  75 ± 4  -183 ± 4
C#Cc1ooooc1C.S=C(Cl)C1C=C1 >> CC1=[O+]OOOC1=C=C/C=C/C=C(/[S-])Cl  127 ± 4  -121 ± 10
C#Cc1ooooc1C.S=C(Cl)C1C=C1 >> CC1OOOOC1=C=CC1(C(=S)Cl)C=C1  267 ± 4  -96 ± 5
N/C(=C\P)OCCl >> N=C(C=P)OCCl.[H][H]  232 ± 2  119 ± 2
N/C(=C\P)OCCl >> N=C(CP)OCCl  253 ± 2  -33 ± 2
N/C(=C\P)OCCl >> N=C=CP.OCCl  259 ± 2  102 ± 2
N/C(=C\P)OCCl >> NC(=O)C(P)CCl  275 ± 2  -132 ± 2
CNC1(CN)CO[SiH2]O1 >> C/N=C(\CN)CO[SiH2]O  160 ± 3  13 ± 3
CNC1(CN)CO[SiH2]O1 >> CN/C(=C/N)CO[SiH2]O  169 ± 3  29 ± 3
CNC1(CN)CO[SiH2]O1 >> CNC(C)(CN)O[SiH]=O  382 ± 3  46 ± 3
CNC1(CN)CO[SiH2]O1 >> C/N=C(/CN)O[SiH2]OC  386 ± 3  34 ± 3
CNC1(CN)CO[SiH2]O1 >> C=N.CNC1CO[SiH2]O1  460 ± 3  115 ± 3
C[C@H](Cl)O[C@@H](C)P >> C=COC(C)P.Cl  178 ± 2  92 ± 2
C[C@H](Cl)O[C@@H](C)P >> CC(O)Cl.CC=P  230 ± 2  57 ± 2
C[C@H](Cl)O[C@@H](C)P >> C=CP.CC(O)Cl  269 ± 2  68 ± 2
C[C@H](Cl)O[C@@H](C)P >> CC=[PH2]OC(C)Cl  275 ± 2  53 ± 2
C[C@H](Cl)O[C@@H](C)P >> C=CCl.CC(O)P  322 ± 2  96 ± 2
C[C@H](Cl)O[C@@H](C)P >> C.CC(Cl)OC=P  372 ± 9  72 ± 2
N#C/N=N\CO.N#CC1CSC1 >> N#C[N-][NH+](CO)C1(C#N)CSC1  142 ± 9  -23 ± 4
N#C/N=N\CO.N#CC1CSC1 >> N#C/N=N\COC(=N)C1CSC1  216 ± 4  -37 ± 4
C[C@@H](F)[C@H](O)Br.N=CC1(O)N=N1 >> CCF.N=CC1(O)N=N1.O=CBr  271 ± 4  61 ± 4
C[C@@H]1C(=O)C=C(N)[C@@H]1C >> C[C@@H]1C(=O)CC(=N)[C@@H]1C  306 ± 3  35 ± 3
C[C@@H]1C(=O)C=C(N)[C@@H]1C >> C[C@@H]1C(O)=C=C(N)[C@@H]1C  311 ± 3  208 ± 3
C[C@@H]1C(=O)C=C(N)[C@@H]1C >> CC1=C(O)C=C(N)C1C  322 ± 3  74 ± 3
C[C@@H]1C(=O)C=C(N)[C@@H]1C >> CC1=C(N)CC(=O)C1C  331 ± 3  28 ± 3
C[C@@H]1C(=O)C=C(N)[C@@H]1C >> CCC(C)C(=O)C=C=N  402 ± 3  122 ± 3
C[C@@H]1C(=O)C=C(N)[C@@H]1C >> CC1=C(N)C=C(O)C1C  419 ± 3  76 ± 3
C[C@@H](S)CS[C@H](N)O >> CC(S)CS.NC=O  137 ± 2  -6 ± 2
C[C@@H](S)CS[C@H](N)O >> CC(S)CSC=O.N  165 ± 2  11 ± 2
C[C@@H](S)CS[C@H](N)O >> CC(S)CS.N=CO  167 ± 2  39 ± 2
C[C@@H](S)CS[C@H](N)O >> CC(S)CSC=N.O  243 ± 2  39 ± 2
C[C@@H](S)CS[C@H](N)O >> C[C@@H](CS)S[C@H](N)O  253 ± 2  0 ± 2
C[C@@H](S)CS[C@H](N)O >> C/C=C/SC(N)O.S  295 ± 2  86 ± 2
COC1(S)C=C1.O[C@@H]1[C@@H](S)N1O >> CO[C@@]1(S)C[C@@H]1S[C@@H]1[C@@H](O)N1O  173 ± 4  -200 ± 4
COC1(S)C=C1.O[C@@H]1[C@@H](S)N1O >> CO[C@@]1(S)C[C@@H]1O[C@@H]1[C@@H](S)N1O  193 ± 4  -158 ± 4
CO[C@@](C)(F)C[C@]1(C)C[C@H]1C >> CO/C(C)=C/[C@]1(C)C[C@H]1C.F  206 ± 3  95 ± 3
CO[C@@](C)(F)C[C@]1(C)C[C@H]1C >> C=CC(C)(C)CC(C)(F)OC  343 ± 9  -11 ± 3